Calculated reaction path (gas phase, electronic energies; ±0.5 kcal/mol)

NC(N)(C=O)C[SiH3] → N=C(N)C(O)C[SiH3]

17
reactant, positions in Å
N -1.056 0.528 1.224
C -0.146 0.666 0.098
N -0.822 0.858 -1.170
C 0.689 1.914 0.370
O 1.023 2.700 -0.480
C 0.861 -0.501 0.130
Si 0.152 -2.216 -0.165
H -1.422 -0.413 1.283
H -1.847 1.143 1.076
H -0.262 1.459 -1.765
H -0.985 -0.015 -1.651
H 0.994 2.022 1.424
H 1.376 -0.512 1.095
H 1.619 -0.326 -0.637
H -0.842 -2.573 0.868
H 1.249 -3.200 -0.133
H -0.514 -2.279 -1.483

17
transition state, 36.1 kcal/mol above the reactant
N -1.150 0.491 1.480
C -0.557 0.839 0.303
N -1.276 0.870 -0.820
C 0.742 1.485 0.213
O 1.082 2.060 -0.837
C 1.195 -0.500 0.226
Si 0.321 -1.799 -0.753
H -0.512 0.420 2.255
H -1.792 -0.287 1.438
H -0.764 1.252 -1.606
H -2.065 0.271 -0.969
H 1.227 1.676 1.181
H 1.330 -0.764 1.275
H 2.152 -0.231 -0.219
H -1.047 -2.012 -0.206
H 1.004 -3.109 -0.706
H 0.177 -1.404 -2.169

17
product, -7.1 kcal/mol relative to the reactant
N -1.313 0.450 1.598
C -0.928 0.766 0.321
N -1.683 0.934 -0.693
C 0.563 0.954 0.113
O 0.801 1.518 -1.148
C 1.314 -0.378 0.237
Si 0.694 -1.755 -0.883
H -0.610 0.111 2.229
H -2.226 0.052 1.726
H -0.065 1.545 -1.585
H -2.666 0.778 -0.491
H 0.924 1.646 0.883
H 1.299 -0.739 1.271
H 2.359 -0.179 -0.001
H -0.640 -2.210 -0.434
H 1.627 -2.896 -0.766
H 0.617 -1.338 -2.292

Changing bonds at start, saddle and product (Å; atoms numbered as listed): C2-C6 1.54, 2.21, 2.52; N3-H10 1.01, 1.01, 1.95; C4-C6 2.43, 2.04, 1.53; O5-H10 2.20, 2.16, 0.97


COP(=O)(O)O.[Cl-] → CCl.O=P([O-])(O)O (substitution at carbon)

12
reactant, positions in Å
C -0.322 -0.613 -1.123
O -0.857 -0.087 0.143
P -0.069 1.005 0.919
O 0.113 2.327 0.341
O -0.873 1.029 2.285
O 1.322 0.319 1.291
H -1.056 -1.305 -1.506
H -0.174 0.200 -1.824
H 0.609 -1.136 -0.942
H -1.278 0.178 2.463
H 2.041 0.857 0.950
Cl 0.670 -2.220 -3.591

12
transition state, 13.7 kcal/mol above the reactant
C -0.199 -0.848 -1.408
O -0.909 -0.093 0.183
P -0.109 0.980 0.886
O 0.118 2.310 0.313
O -0.809 1.111 2.332
O 1.320 0.299 1.218
H -1.081 -1.442 -1.514
H -0.127 0.089 -1.921
H 0.660 -1.250 -0.911
H -1.309 0.309 2.494
H 1.993 0.972 1.095
Cl 0.578 -1.882 -3.360

12
product, -6.0 kcal/mol relative to the reactant
C 0.185 -0.914 -1.917
O -1.283 -0.157 0.462
P -0.365 0.868 1.012
O -0.071 2.166 0.368
O -0.841 1.170 2.545
O 1.075 0.119 1.248
H -0.778 -1.390 -1.809
H 0.070 0.153 -2.059
H 0.806 -1.116 -1.056
H -1.415 0.442 2.792
H 1.742 0.806 1.201
Cl 0.999 -1.593 -3.378

Changing bonds at start, saddle and product (Å; atoms numbered as listed): C1-O2 1.41, 1.90, 2.90; C1-Cl12 3.65, 2.34, 1.81